Computed reactions, easiest found (gas phase, electronic energies; products apart; closed-shell steps only; from a machine-learned potential, ±0.5 kcal/mol)

{"reactant": "C=C1[C@H](O)[C@H]1OCF", "reactions_kcal_mol": [{"product": "C=O.OC1C=C1CF", "barrier": 68.1, "reaction_energy": 23.9, "type": "loss of formaldehyde"}]}

{"reactant": "O=C1CCC([SiH3])N1", "reactions_kcal_mol": [{"product": "OC1=NC([SiH3])CC1", "barrier": 51.2, "reaction_energy": 10.4, "type": "[1,3] hydrogen shift"}, {"product": "O=C1CCC[SiH2]N1", "barrier": 76.0, "reaction_energy": -30.8}, {"product": "OC1=CCC([SiH3])N1", "barrier": 77.7, "reaction_energy": 26.5, "type": "[1,3] hydrogen shift"}, {"product": "OC1=[NH+]C([SiH2-])CC1", "barrier": 78.1, "reaction_energy": 61.1, "type": "[1,5] hydrogen shift"}, {"product": "NC([SiH3])CC=C=O", "barrier": 83.0, "reaction_energy": 36.5}, {"product": "N=C(O)CCC=[SiH2]", "barrier": 83.9, "reaction_energy": 39.8}, {"product": "CCC([SiH3])N=C=O", "barrier": 100.0, "reaction_energy": 10.7}, {"product": "CCC(=O)/N=C/[SiH3]", "barrier": 111.2, "reaction_energy": 24.0}]}